Isomers by computed energy, kcal/mol (electronic energies, gas phase; best shapes found; machine-learned potential)

C[C@H]1COC[C@@H]1N  0.0
C=CC(CN)OC  18.6 ± 0.5
C=CC(N)COC  18.7 ± 0.5
C=[C-]C([NH3+])COC  93.8 ± 0.5

CNC(=O)C1CC1  0.0
CNC1=CCCO1  11.9 ± 0.5
C/N=C(/O)C1CC1  14.9 ± 0.5
COC(=N)C1CC1  18.7 ± 0.5
CCC1O/C1=N\C  32.9 ± 0.5
CNC(O)=C1CC1  38.9 ± 0.5

O=C=CC(=O)S  0.0
O=C=CC(O)=S  0.5 ± 0.4
O=C1C=C(S)O1  20.1 ± 0.4
O=C/C=C1/OS1  48.2 ± 0.4

C/C(N)=C(C)/C=N/S  0.0
CC(=N)C1(C)CN1S  22.8 ± 2.1
C/C(N)=C(\C)CN=S  23.7 ± 2.1
C=C(C)C(C)(N)N=S  25.4 ± 2.1
C=C(N)C1(C)CN1S  26.9 ± 2.1